Computed activation energies (electronic energies, gas phase; relative to separate molecules; closed-shell steps only; machine-learned potential)

product, barrier (kcal/mol)

From N1[C@@H]2N[Si@H]12
C1N[Si-]=[NH+]1	12.4 ± 0.3

---

From C/N=C1\CCC(O)(O)C1=C=N
CNC1=C(C#N)C(O)(O)CC1	25.9 ± 0.8  ([1,5] hydrogen shift)
C/N=C1\CCC(O)=C1C#N.O	40.8 ± 0.8  (loss of water)
C/N=C1\CCC(=O)C1=C=N.O	47.6 ± 0.8  (loss of water)
C/N=C(/C=C=N)CCC(=O)O	62.7 ± 0.8
C/N=C(/O)CCC(O)=C=C=N	88.5 ± 0.8

---

From C[C@H](S)C[C@H](CO)N(N)CN
C=[NH2+].C[C@H](S)C[C@H](CO)[N-]N	65.2 ± 2.1  (dissociation)
C.NCN(N)C(CO)CC=S	92.9 ± 2.2  (loss of methane)

---

From NC(=S)OC=S.ON1[SiH2]C1S
NC(=S)O[C@H](S)ON1[SiH2][C@H]1S	32.3 ± 0.8  (addition)
N[C@](S)(OC=S)ON1[SiH2][C@@H]1S	36.7 ± 0.8  (addition)

---

From C=C(C)O[C@H]1O[C@@H]1C
CC(=O)CC(C)C=O	38.1 ± 0.3
C=C(C)OCC(C)=O	59.6 ± 0.3
C=C(C)OC(=O)CC	62.1 ± 2.0
C=CC(O)OC(=C)C	66.8 ± 0.3

---

From C=NNPNC.CCS/C=C\F
CC/[S+]=C/C(F)C[N-]NPNC	21.5 ± 0.9  (addition)

---

From C=CC(=S)/C(C)=C/OC
C=CC1=C(C)C(OC)S1	20.8 ± 0.6  (ring closure (ring of 4))

---

From CCC(C)(C)ONCO
C=O.CCC(C)(C)ON	45.9 ± 0.7  (loss of formaldehyde)
CCC(C)(C)O.N=CO	57.3 ± 0.7
C=NOC(C)(C)CC.O	57.6 ± 0.6  (loss of water)
C=C(C)CC.OCNO	62.6 ± 0.6
CCC(C)(C)OC(N)O	72.3 ± 0.6

---

From CC[C@H](C)[C@@H](P)S
CCC(C)C1[PH3]S1	39.1 ± 0.5
CCC(C)C=P.S	59.1 ± 0.5  (loss of hydrogen sulfide)
CCCC.PC=S	81.3 ± 0.5
CC[C@@H](P)[C@H](C)S	90.5 ± 0.5

---

From CC1=C(OC(=O)F)C1
C=C=C(C)OC(=O)F	39.5 ± 0.6
CC#CCOC(=O)F	43.0 ± 0.6
CC(=C=O)CC(=O)F	55.0 ± 0.6
CC1(C(=O)F)CC1=O	58.6 ± 0.6  ([1,3] shift of a group)
C=C1CC1=O.O=CF	66.3 ± 0.6
CC1=CC1=O.O=CF	72.9 ± 0.6

---

From O=C1C(F)=C2CC1CN2
O=C1C2C[C-]3[NH+](C2)C13F	24.6 ± 0.6  (ring closure (ring of 3))
N=C1C[C@H]2C[C@]1(F)C2=O	27.4 ± 2.1  ([1,3] shift of a group)
O=C1[C@H]2C[NH2+][C-]3[C@H]2[C@]13F	62.6 ± 0.7
O=C1[C@H](F)C2=[NH+][CH-][C@@H]1C2	66.0 ± 2.1  (hydrogen shift)
OC1=C(F)C2=NCC1C2	67.7 ± 0.7  ([1,5] hydrogen shift)
OC1=C(F)[C@]23C[C@]12CN3	75.2 ± 0.7

---

From C[C@H]1CO[C@H]2C[C@@H]1[C@H](C)C2
C[C@@H](CO)[C@@H]1C=CC[C@H]1C	77.7 ± 0.4
C[C@@H](CO)[C@@H]1CC=C[C@H]1C	86.6 ± 2.0